Calculated start, saddle point and product (gas phase, electronic energies; ±3 kJ/mol)

C[C@H]1O[C@@H](Cl)O[C@@H](S)[C@@H]1O → C[C@@H](O[C@H](O)Cl)[C@@H](O)C=S

Reactant (Å):
C 1.87 -1.07 0.90
C 0.56 -0.81 0.21
O -0.48 -0.96 1.19
C -1.72 -0.76 0.64
Cl -2.93 -1.02 1.88
O -1.89 0.55 0.16
C -0.96 0.80 -0.88
S -1.23 2.45 -1.53
C 0.46 0.59 -0.38
O 1.39 0.68 -1.43
H 1.88 -2.07 1.33
H 2.69 -0.98 0.18
H 2.02 -0.35 1.70
H 0.39 -1.54 -0.59
H -1.91 -1.47 -0.17
H -1.14 0.13 -1.73
H -0.96 3.07 -0.38
H 0.66 1.32 0.42
H 1.24 1.52 -1.87

Transition state (Å), 189 kJ/mol above it:
C 1.87 -1.10 0.84
C 0.55 -0.75 0.19
O -0.43 -0.65 1.25
C -1.70 -0.58 0.77
Cl -2.82 -0.40 2.09
O -1.89 0.55 -0.12
C -0.79 0.92 -1.13
S -1.17 2.64 -1.24
C 0.56 0.59 -0.51
O 1.54 0.57 -1.52
H 1.80 -2.05 1.36
H 2.64 -1.16 0.08
H 2.14 -0.32 1.55
H 0.24 -1.54 -0.50
H -1.97 -1.46 0.17
H -0.97 0.31 -2.02
H -1.97 1.66 0.07
H 0.78 1.36 0.25
H 1.56 1.45 -1.91

Product (Å), at 50 kJ/mol:
C 1.54 -1.16 0.72
C 0.40 -0.42 0.06
O -0.53 0.04 1.06
C -1.71 -0.68 1.08
Cl -2.49 -0.27 2.64
O -2.54 -0.40 0.02
C -0.30 1.50 -1.37
S -0.73 3.04 -1.14
C 0.86 0.82 -0.69
O 1.77 0.37 -1.68
H 1.16 -2.03 1.25
H 2.27 -1.47 -0.02
H 2.02 -0.51 1.45
H -0.12 -1.07 -0.65
H -1.54 -1.76 1.08
H -0.84 0.87 -2.07
H -2.74 0.54 0.05
H 1.33 1.51 0.01
H 2.14 1.14 -2.12

Changing bonds at start, saddle and product (Å; atoms numbered as listed): O6–C7 1.42, 1.54, 3.24; S8–H17 1.34, 1.82, 3.41; O6–H17 2.75, 1.13, 0.96


C#CC(SC)N(C)C → C=C=CN(C)C.C=S

Reactant (Å):
C 1.71 -1.55 -0.56
C 0.83 -0.72 -0.51
C -0.25 0.26 -0.43
S 0.38 1.97 -0.22
C 1.63 1.98 -1.52
N -1.21 0.02 0.64
C -0.58 -0.17 1.94
C -2.07 -1.10 0.32
H 2.48 -2.27 -0.60
H -0.81 0.24 -1.37
H 2.43 1.28 -1.30
H 1.19 1.75 -2.49
H 2.02 3.00 -1.54
H -1.37 -0.21 2.69
H 0.07 0.66 2.16
H -0.00 -1.10 1.99
H -2.58 -0.92 -0.63
H -1.53 -2.05 0.25
H -2.83 -1.19 1.10

Transition state (Å), 162 kJ/mol above it:
C 1.96 -0.60 -1.11
C 0.75 -0.81 -0.81
C -0.52 -0.32 -0.59
S 0.05 1.96 -0.97
C 1.69 2.02 -1.33
N -1.16 -0.28 0.63
C -0.30 -0.38 1.79
C -2.43 -0.96 0.72
H 2.85 -1.16 -1.34
H -1.20 -0.37 -1.44
H 2.06 0.70 -1.22
H 1.99 2.22 -2.35
H 2.36 2.42 -0.57
H -0.89 -0.17 2.68
H 0.49 0.36 1.71
H 0.15 -1.37 1.89
H -3.03 -0.74 -0.16
H -2.32 -2.05 0.80
H -2.97 -0.60 1.60

Product (Å), at 78 kJ/mol:
C 2.03 -0.74 -1.02
C 0.73 -0.76 -0.83
C -0.57 -0.67 -0.68
S 0.29 2.48 -0.68
C 1.72 2.95 -1.24
N -1.25 -0.42 0.51
C -0.42 -0.40 1.69
C -2.47 -1.20 0.67
H 2.62 -1.65 -1.00
H -1.21 -0.78 -1.55
H 2.55 0.20 -1.20
H 1.86 3.24 -2.28
H 2.60 2.99 -0.61
H -1.03 -0.13 2.55
H 0.37 0.34 1.57
H 0.04 -1.38 1.88
H -3.06 -1.14 -0.24
H -2.25 -2.26 0.88
H -3.05 -0.79 1.50

Changing bonds at start, saddle and product (Å; atoms numbered as listed): C3–S4 1.83, 2.38, 3.27; C5–H11 1.09, 1.38, 2.88; C1–H11 3.02, 1.31, 1.09